Calculated relative energies of isomers, kcal/mol (gas phase, no zero-point energy; best shapes found; machine-learned potential)

CC=N < C=CN < [CH-]=C[NH3+]
0.0, 3.0 ± 0.2, 72.0 ± 0.2

NCCC(=S)S < SC1CCNS1 < C=NSC(C)S < S=CCCNS
0.0, 2.9 ± 0.4, 14.0 ± 0.4, 20.3 ± 0.4

N=C/N=C(O)/C(Cl)=C(/F)C=N < N=C/N=C(O)\C(Cl)=C(\F)C=N < N=CN1NC=C(F)C(Cl)=C1O < N=C[NH+]1NC=C(F)C(Cl)=C1[O-]
0.0, 8.4 ± 0.8, 23.0 ± 0.8, 48.1 ± 0.8

CC/C(=C\Cl)C(O)NC < CC[C@]1(CCl)O[C@H]1NC < CC[C@]1(CCl)[C@@H](O)N1C
0.0, 8.9 ± 0.6, 9.9 ± 0.6

S/N=C1\C=C2OC=C2O1 < O1C2=C3O[C@@H]2SN2[C@@H]1[C@@H]32 < S=NC1C=C2OC=C2O1
0.0, 16.8 ± 2.1, 24.5 ± 2.1

CC(F)=C=C(N)SN < CC(=C=C(N)F)SN < CC(F)(C#CN)SN < CC1(F)/C(=C\N)S1=N
0.0, 1.2 ± 0.6, 4.5 ± 0.6, 21.9 ± 0.6

C=COC=C=C(C=C)C=S < C=COC#C/C(C=S)=C\C < C=C1OC1=C=C(C=S)CC < C[C@H]1C[C@H]2OC2=C=C1C=S < C=COC1=C=C2[C@H](C)[C@@H]2S1
0.0, 1.5 ± 0.7, 15.7 ± 0.7, 22.9 ± 0.8, 37.2 ± 0.7

CSC1=C(C)SC1=S < CC#CC(=S)SSC < C=C=C=C(S)SSC < CC(=C=C=S)S(C)=S
0.0, 10.3 ± 0.6, 27.4 ± 0.6, 29.9 ± 0.6

C[C@@H](F)[C@H]1CC[C@H](O)C1 < C[C@H]1C[C@H]([C@@H](C)F)CO1 < C=C(C[C@H](C)O)[C@@H](C)F < C[C@H]1C[C@@](C)([C@@H](C)F)O1
0.0, 6.2 ± 0.6, 14.4 ± 0.6, 17.6 ± 0.6

C/C(C=N)=C(/C)C(F)[SiH3] < C=C(/C(C)=N/C)C(F)[SiH3] < C=C([C@H](F)[SiH3])[C@@]1(C)CN1 < C=[NH+][C-](C)C(=C)C(F)[SiH3]
0.0, 2.6 ± 0.6, 19.2 ± 0.6, 29.7 ± 0.6